Lowest calculated barriers found (gas phase, no zero-point energy; reactants and products apart; machine-learned potential)

Start: C=C(N)CP.C=C(OC)ON

| product | reaction energy (kcal/mol) | barrier (kcal/mol) | kind |
|---|---|---|---|
| C=C(N)CPC(C)(OC)ON | -24.0 ± 0.8 | 36.9 ± 0.8 | addition |
| CO[C]CC(N)(CP)CON | +26.2 ± 0.8 | 59.3 ± 0.8 |  |

---

Start: C=C(Cl)C(C)(F)C(N)=C=N

| product | reaction energy (kcal/mol) | barrier (kcal/mol) | kind |
|---|---|---|---|
| C[C@@]1(F)[C@@]2(Cl)CC(=N)[C@@]12N | +0.2 ± 0.7 | 30.9 ± 0.7 |  |
| C[C@@]1(F)[C@@](C)(Cl)[C@@]1(N)C#N | -17.9 ± 0.7 | 44.2 ± 0.8 |  |
| C=C(Cl)/C(C)=C(/N)C#N.F | -19.0 ± 0.7 | 45.9 ± 0.7 | loss of hydrogen fluoride |
| C[C@]1(Cl)C(=N)C(=N)[C@@]1(C)F | -11.9 ± 0.7 | 50.2 ± 0.7 |  |
| C=C(Cl)[C@@]1(F)C[C@@]1(N)C=N | +1.8 ± 0.7 | 55.8 ± 2.1 |  |
| C=C(Cl)[C@@]1(F)C[C@@]1(N)[C]N | +30.7 ± 0.7 | 61.8 ± 0.7 |  |
| C[C@@]1(F)C(=N)C(=N)C[C@H]1Cl | -35.6 ± 0.7 | 68.8 ± 2.1 |  |

---

Start: C=N[C@@]1(O)CS[C@@H](C#CCl)O1

| product | reaction energy (kcal/mol) | barrier (kcal/mol) | kind |
|---|---|---|---|
| C=NC(=O)CSC(O)C#CCl | +0.9 ± 0.8 | 37.1 ± 0.8 |  |
| C=N.O=C1CSC(C#CCl)O1 | +4.6 ± 0.8 | 42.2 ± 0.8 |  |
| C=NC(O)(C=S)OC=C=CCl | +13.0 ± 0.8 | 53.7 ± 0.8 |  |
| C=NC1=CSC(C#CCl)O1.O | +17.5 ± 0.8 | 70.2 ± 0.8 | loss of water |